Isomers, calculated energies in kJ/mol (electronic energies, gas phase; best shapes found; ±2 kJ/mol)

NC1C=C([SiH2]O)CO1  0
N[C@@H]1C[C@@]2(CO1)O[SiH2]2  130
CC1(COC=N)O[SiH2]1  155
N=CCC1(CO)O[SiH2]1  169